Calculated reactions, lowest barriers found (gas phase, electronic energies; products apart; closed-shell steps only; ±0.6 kcal/mol)

reactant: C=C(NC)OCCC
product: C=CC.CNC(C)=O
reaction energy: -9 kcal/mol
barrier: 44 kcal/mol

reactant: C=C(NC)OCCC
product: CCCO/C(C)=N\C
reaction energy: -7 kcal/mol
barrier: 60 kcal/mol

reactant: C=C(NC)OCCC
product: C=C([N-]C)[OH+]CCC
reaction energy: 58 kcal/mol
barrier: 60 kcal/mol

reactant: C=C(NC)OCCC
product: C=C=NC.CCCO
reaction energy: 27 kcal/mol
barrier: 62 kcal/mol

reactant: C=C(NC)OCCC
product: CCCCC(=O)NC
reaction energy: -32 kcal/mol
barrier: 67 kcal/mol

reactant: C=C(NC)OCCC
product: C=C(O)NC.C=CC
reaction energy: 15 kcal/mol
barrier: 72 kcal/mol

reactant: C/N=C(/[C@H](C)O)[C@@H](C)Cl
product: C=N/C(=C\C)C(C)O.Cl
reaction energy: 19 kcal/mol
barrier: 59 kcal/mol

reactant: C/N=C(/[C@H](C)O)[C@@H](C)Cl
product: C=C/C(=N/C)C(C)Cl.O
reaction energy: 16 kcal/mol
barrier: 70 kcal/mol

reactant: C/N=C(/[C@H](C)O)[C@@H](C)Cl
product: C/N=C(\Cl)[C@H](C)[C@H](C)O
reaction energy: -8 kcal/mol
barrier: 70 kcal/mol

reactant: C/N=C(/[C@H](C)O)[C@@H](C)Cl
product: C.C=N/C(=C\Cl)C(C)O
reaction energy: 24 kcal/mol
barrier: 90 kcal/mol

reactant: C/N=C(/[C@H](C)O)[C@@H](C)Cl
product: C=N/C(=C/C)C(C)Cl.O
reaction energy: 14 kcal/mol
barrier: 95 kcal/mol

reactant: C=CC(C)/N=C(/C)Br
product: Br.C=C=NC(C)C=C
reaction energy: 34 kcal/mol
barrier: 37 kcal/mol

reactant: C=CC(C)/N=C(/C)Br
product: CC1=N[C@@H](C)[C@@H](Br)C1
reaction energy: -18 kcal/mol
barrier: 64 kcal/mol

reactant: C=CC(C)/N=C(/C)Br
product: Br.CC1=CCC(C)=N1
reaction energy: -3 kcal/mol
barrier: 64 kcal/mol

reactant: C=CC(C)/N=C(/C)Br
product: C=C(Br)N1[C@H](C)[C@@H]1C
reaction energy: 19 kcal/mol
barrier: 66 kcal/mol

reactant: C=CC(C)/N=C(/C)Br
product: C=CC(C)NC(=C)Br
reaction energy: 13 kcal/mol
barrier: 74 kcal/mol

reactant: C=CC(C)/N=C(/C)Br
product: C/C(Br)=N/[C@@H]1C[C@@H]1C
reaction energy: 5 kcal/mol
barrier: 82 kcal/mol

reactant: C=CC(C)/N=C(/C)Br
product: C=C.C=C(Br)/N=C/C
reaction energy: 29 kcal/mol
barrier: 90 kcal/mol